Computed activation energies (gas phase, no zero-point energy; relative to separate molecules; ±0.8 kcal/mol)

C=[C:1]=[C:2](O)[SiH3].OC1(O)C(=[O:3])[CH2:4]1 → C=[CH:1][C:2](O)([SiH3])[O:3]C1=[CH:4]C1(O)O (addition): broken C4–H5; formed C1–H5, C2–O3; barrier 34.5 kcal/mol

C=C=C([SiH3])[OH:1].O=[C:2]1C[C:3]1(O)[OH:4] → C=C=C([SiH3])[O:1][C:2](=O)C[C:3]O.[OH2:4] (exchange): broken O1–H5, C2–C3, C3–O4; formed O1–C2, H5–O4; barrier 42.8 kcal/mol